[1,2] hydrogen shift: 12 computed examples (gas phase, electronic energies; closed-shell steps only; machine-learned potential)

barrier, reaction energy in eV
C=C(C)/C(F)=N\S>>C=C(C)/C(F)=[NH+]\[S-]  2.14 ± 0.02  0.32 ± 0.02
CCCOCOO>>CCCOC[OH+][O-]  2.23 ± 0.01  1.82 ± 0.01
CC(=S)C1=C(C)COC1>>C/C([S-])=C1/C[O+]=CC1C  2.35 ± 0.03  1.98 ± 0.03
CNC1=NN(C)C1C>>CNC1N=[N+](C)[C-]1C  2.41 ± 0.02  1.39 ± 0.02
CC1=C[SiH](C)S1>>CC1=[S+][Si-](C)C1  2.54 ± 0.02  1.29 ± 0.02
C=NN/C(CC)=N/OCC>>[CH2-]/[NH+]=N\C(CC)=N\OCC  2.71 ± 0.03  0.57 ± 0.03
CC1=NCC(=O)C1=S>>CC1=C([S-])C(=O)C=[NH+]1  2.79 ± 0.09  0.73 ± 0.09
S=C=C1CC=CO1>>S=C=C1CC[C]O1  2.84 ± 0.02  1.74 ± 0.02
N#CC1=COC(N)O1>>N#C[C@@H]1[C]O[C@@H](N)O1  2.87 ± 0.03  1.72 ± 0.03
C/N=C(/C)C1=CC1>>C=[NH+][C-](C)C1=CC1  2.91 ± 0.02  0.90 ± 0.02
CN1N=COC1F>>CN1N[C]OC1F  2.98 ± 0.02  1.43 ± 0.02
N=C/C(Cl)=C/O>>N=CC(Cl)[C]O  3.07 ± 0.02  2.13 ± 0.02